Calculated relative energies of isomers, kcal/mol (gas phase, electronic energies; best shapes found; machine-learned potential, ±0.6 kcal/mol)

CC1CSCC1(Cl)Cl < CC1CSC(Cl)(Cl)C1 < C[C@@H]1CS[C@@]1(Cl)CCl < CC[C@@H]1S[C@@]1(Cl)CCl < CC(CS)/C(Cl)=C\Cl < C=C(C)C(S)(Cl)CCl
0, 4, 14, 15, 18, 20

CC(C)=C1CP(C)CN1 < C=C(C)C(=N)CP(C)C < CC1=C(CP(C)C)NC1 < C=C(C)C1=N[PH](C)(C)C1
0, 5, 24, 33

CCC1=N[C@@H](O)C[C@H]1F < CC/C(=N/C=O)C(C)F < CCC(=N)C(F)CC=O < C=C(F)C(CC)/N=C/O
0, 5, 10, 13

CN1COC=CC(=O)C1=O < CN1COCC(=C=O)C1=O < C#CC1(O)OCN(C)C1=O < C#CC(=O)C(=O)N(C)CO
0, 2, 27, 29

CC1=CCCN1 < C=CCC(C)=N < CC(=N)C1CC1 < C=C(N)C1CC1 < CC(N)=C1CC1
0, 8, 12, 18, 27

CC(=N)N(C)C < C/N=C(\C)NC < C=C(N)N(C)C < C=C([NH-])[NH+](C)C
0, 1, 10, 45

C=[O+]Cc1ccc(C)cc1 < CC1=CC2COCC2=C[CH+]1 < C[C+]1C=CC2(C=C1)COC2
0, 4, 19

CS(=O)CC(=O)NC(F)(F)F < CS(=O)CC(=N)OC(F)(F)F < C[S+](O)/C=C(\[NH-])OC(F)(F)F < C[S+](O)/C=C(/[NH-])OC(F)(F)F < [CH2-][S+](O)CC(=N)OC(F)(F)F < CS12(O)=NC1(OC(F)(F)F)C2
0, 18, 34, 39, 48, 64

CNC(=O)CC(F)(F)F < COC(=N)CC(F)(F)F < CO/C(N)=C/C(F)(F)F < COC(=N)C(F)(F)CF
0, 17, 25, 33

CC(=N)N < C=C(N)N ≈ C/N=C/N < C=C([NH-])[NH3+]
0, 10, 10, 53